Addition, calculated (gas phase, no zero-point energy; relative to separate molecules; closed-shell steps only; from a machine-learned potential)

barrier, reaction energy in kJ/mol
- C1=CCC=C1.CC(=O)OC[SiH3] → O=C(CC1C=CCC1)OC[SiH3]: 225 ± 3, -76 ± 3
- COC(=O)CC1CCC1.O=CO → COC(O)(CC1CCC1)OC=O: 63 ± 2, 22 ± 2
- C=CO.COC(=O)CCF → CO/C(=C\CF)OCCO: 241 ± 3, 63 ± 3
- COC(=O)COC(C)=O.P → COC(O)(P)COC(C)=O: 240 ± 3, 15 ± 3
- CO.COCC(=O)OC → COCC(O)(CO)OC: 336 ± 2, -5 ± 2
- CN=[N+]=[N-].COC(=O)CC(F)(F)F → CN[N+](=[N-])C(C(=O)OC)C(F)(F)F: 237 ± 4, 101 ± 4